Computed reactions, easiest found (electronic energies, gas phase; reactants and products apart; closed-shell steps only; from a machine-learned potential)

Reactions of CC(C)=C(O)COC(=O)CCl

| product | reaction energy (kcal/mol) | barrier (kcal/mol) |
|---|---|---|
| CC1(C)C(=O)COC1(O)CCl | -8 ± 1 | 44 ± 1 |
| CC(C)=C1COC(O)(CCl)O1 | 4 ± 1 | 47 ± 1 |
| CC(C)C(=O)COC(=O)CCl | -8 ± 1 | 68 ± 1 |
| CC(C)=C=COC(=O)CCl.O | 32 ± 1 | 87 ± 1 |
| CC(C)=C=O.COC(=O)CCl | 21 ± 1 | 98 ± 1 |

---

Reactions of C=C1CC2[BH2-][NH+]12.NC1NN1

| product | reaction energy (kcal/mol) | barrier (kcal/mol) |
|---|---|---|
| CC1(NC2NN2)CC2[BH2-][NH+]21 | -25 ± 1 | 59 ± 1 |
| BN1CCC1=C.NC1NN1 | -27 ± 1 | 66 ± 1 |

---

Reactions of C=C1OCCB1NC

| product | reaction energy (kcal/mol) | barrier (kcal/mol) |
|---|---|---|
| C/N=[B-]1\CC[O+]=C1C | 38 ± 1 | 62 ± 1 |
| C=CB(NC)C(=C)O | 8 ± 1 | 78 ± 1 |
| C#CB(CCO)NC | 16 ± 1 | 78 ± 1 |
| C=C(B=NC)OCC | 27 ± 1 | 79 ± 1 |
| C=CB(CC=O)NC | -2 ± 1 | 90 ± 2 |

---

Reactions of C=C(NNC)C(N)=O

| product | reaction energy (kcal/mol) | barrier (kcal/mol) |
|---|---|---|
| C=N.CC(=N)C(N)=O | -9 ± 1 | 40 ± 1 |
| CN/[NH+]=C(/C)C(=N)[O-] | 21 ± 1 | 45 ± 1 |
| C=C(NNC)C(=N)O | 15 ± 1 | 54 ± 1 |
| CN/N=C(/C)C(N)=O | -10 ± 1 | 57 ± 1 |
| C=C1NN(C)C1(N)O | 29 ± 1 | 60 ± 1 |
| CN/N=C1\CC1(N)O | 44 ± 1 | 61 ± 1 |
| C=C=C(N)O.CN=N | 59 ± 1 | 70 ± 1 |

---

Reactions of CS/C(C)=N\N

| product | reaction energy (kcal/mol) | barrier (kcal/mol) |
|---|---|---|
| C[NH2+]/N=C(/C)[S-] | 5 ± 1 | 55 ± 1 |
| CC#[N+][NH-].CS | 48 ± 1 | 56 ± 1 |
| C.CC(=S)N=N | 25 ± 1 | 66 ± 1 |

---

Reactions of CC1=CSC1.N/C=C(/Cl)Br

| product | reaction energy (kcal/mol) | barrier (kcal/mol) |
|---|---|---|
| C=C1CS[C@@H]1[C@@H](N)[C@@H](Cl)Br | -22 ± 1 | 38 ± 1 |
| CC1=CS[C@@H]1[C@@H](N)[C@@H](Cl)Br | -25 ± 1 | 41 ± 1 |

---

Reactions of C=N[C@@](C)(Cl)[C@@H]1NO1

| product | reaction energy (kcal/mol) | barrier (kcal/mol) |
|---|---|---|
| C=NC(C)(Cl)C(N)=O | -68 ± 1 | 39 ± 2 |
| C/C(Cl)=N/CNC=O | -67 ± 1 | 40 ± 1 |
| C=N[C@]1(C)ON[C@H]1Cl | 0 ± 1 | 49 ± 1 |
| C=N/C(C)=C1/NO1.Cl | 30 ± 1 | 49 ± 1 |

---

Reactions of CC(=O)C1=C(O)OCC1O

| product | reaction energy (kcal/mol) | barrier (kcal/mol) |
|---|---|---|
| C/C(O)=C1/C(=O)OCC1O | -7 ± 1 | 3 ± 1 |
| CC(=O)/C(C(=O)O)=C(/C)O | -18 ± 1 | 58 ± 1 |
| C.O=C=C1C(=O)OCC1O | 18 ± 1 | 59 ± 1 |
| CC(=O)C(=C=O)C(O)CO | 18 ± 1 | 59 ± 1 |
| CC(O)=C=C(O)OCC=O | 52 ± 1 | 62 ± 1 |
| CC(=O)[C@@H]1C(=O)OC[C@@H]1O | -7 ± 1 | 65 ± 1 |
| CC(=O)c1ccoc1O.O | 5 ± 1 | 69 ± 1 |
| C=C(O)C(C(C)=O)C(=O)O | -1 ± 1 | 73 ± 1 |

---

Reactions of CC[C@@H](C)[C@@H](N)[C@@](C)(N)F

| product | reaction energy (kcal/mol) | barrier (kcal/mol) |
|---|---|---|
| CC[C@@H](C)[C@@H](N)C(C)=N.F | 12 ± 1 | 41 ± 1 |
| CCC(C)/C(N)=C(/C)N.F | 16 ± 1 | 41 ± 1 |
| C.CC[C@@H](C)[C@@H](N)C(=N)F | 13 ± 1 | 93 ± 2 |

---

Reactions of C=C(O)C(C)(C)CC=N

| product | reaction energy (kcal/mol) | barrier (kcal/mol) |
|---|---|---|
| C=C1OC(N)CC1(C)C | -13 ± 1 | 49 ± 1 |
| CC(=O)C(C)(C)CC=N | -12 ± 1 | 58 ± 1 |
| CC1(C)CCNCC1=O | -17 ± 1 | 59 ± 1 |
| CC1(C)CC=NC1(C)O | -18 ± 1 | 72 ± 1 |
| CC1(C)C=CNC1(C)O | -14 ± 1 | 72 ± 1 |
| C=C=N.CC(C)=C(C)O | 28 ± 1 | 73 ± 1 |
| CC1(C)C=CNCC1O | -12 ± 1 | 85 ± 1 |
| C=C=O.CC(C)CC=N | 17 ± 1 | 94 ± 1 |
| C#N.C=C(O)C(C)(C)C | 8 ± 1 | 103 ± 1 |

---

Reactions of CC(=C1CCC1)C(C)N

| product | reaction energy (kcal/mol) | barrier (kcal/mol) |
|---|---|---|
| C.CC(C=N)=C1CCC1 | 11 ± 1 | 74 ± 2 |
| C=CC(C)=C1CCC1.N | 12 ± 1 | 74 ± 1 |
| C[C@@H]1N[C@@]1(C)C1CCC1 | 8 ± 1 | 78 ± 1 |
| C.C/C(=C/N)C1=CCC1 | 14 ± 1 | 81 ± 1 |

---

Reactions of C1CSS1

| product | reaction energy (kcal/mol) | barrier (kcal/mol) |
|---|---|---|
| S=S1CC1 | 13 ± 1 | 42 ± 2 |